Computed reactions, easiest found (electronic energies, gas phase; reactants and products apart; closed-shell steps only; machine-learned potential)

reactant: [SiH3]N=C=C1CCCO1
product: [SiH3]/N=C/[C-]1CCC=[O+]1
barrier: 3.10 ± 0.03 eV
reaction energy: 0.97 ± 0.09 eV

reactant: C=C(F)C#CC#CBNC
product: C#CC#CC#CBNC.F
barrier: 3.29 ± 0.03 eV
reaction energy: 0.96 ± 0.03 eV

reactant: C=C(F)C#CC#CBNC
product: C=C(F)C#CC1=CB1NC
barrier: 3.39 ± 0.03 eV
reaction energy: 0.36 ± 0.03 eV

reactant: C=C(F)C#CC#CBNC
product: CNBC=C=C=C1C=C1F
barrier: 4.22 ± 0.03 eV
reaction energy: 1.97 ± 0.03 eV

reactant: C=C(F)C#CC#CBNC
product: C=C(F)C1=C=C=CBNC1
barrier: 4.88 ± 0.03 eV
reaction energy: 0.35 ± 0.03 eV

reactant: CC#CPCC.OC(O)C1=NC1
product: C=C=C(PCC)C1(C(O)O)CN1
barrier: 0.95 ± 0.04 eV
reaction energy: -1.34 ± 0.04 eV

reactant: CC#CPCC.OC(O)C1=NC1
product: C/C=C(\PCC)N1C=C1C(O)O
barrier: 1.81 ± 0.04 eV
reaction energy: 0.22 ± 0.04 eV

reactant: O=C(CCO)CC(O)C1CC1
product: C=C(O)CCO.O=CC1CC1
barrier: 1.88 ± 0.02 eV
reaction energy: 1.09 ± 0.02 eV

reactant: O=C(CCO)CC(O)C1CC1
product: OC/C=C(\O)CC(O)C1CC1
barrier: 3.31 ± 0.02 eV
reaction energy: 0.47 ± 0.02 eV

reactant: O=C(CCO)CC(O)C1CC1
product: C=O.CC(=O)CC(O)C1CC1
barrier: 4.33 ± 0.02 eV
reaction energy: 0.87 ± 0.02 eV

reactant: C=C1[C@H](C)CO[C@@H]1COC
product: C=C1OCC(C)C1=C.CO
barrier: 3.11 ± 0.02 eV
reaction energy: 0.40 ± 0.02 eV

reactant: C=C1[C@H](C)CO[C@@H]1COC
product: C=C(/C=C\OC)C(C)CO
barrier: 3.13 ± 0.02 eV
reaction energy: 0.26 ± 0.02 eV

reactant: C=C1[C@H](C)CO[C@@H]1COC
product: COC/C=C(/C)C(C)C=O
barrier: 3.45 ± 0.09 eV
reaction energy: -0.03 ± 0.02 eV

reactant: CC1=C(C=O)C1(C)N
product: CC(=[NH2+])C(C)=C=C[O-]
barrier: 0.87 ± 0.02 eV
reaction energy: 0.27 ± 0.03 eV

reactant: CC1=C(C=O)C1(C)N
product: C=C1/C(=C\O)C1(C)N
barrier: 1.74 ± 0.02 eV
reaction energy: 0.33 ± 0.02 eV

reactant: CC1=C(C=O)C1(C)N
product: C=C1/C(=C/[O-])C1(C)[NH3+]
barrier: 2.05 ± 0.02 eV
reaction energy: 1.11 ± 0.03 eV

reactant: C=C=C1CCCC/C1=C/C
product: C=CC1=C(C=C)CCCC1
barrier: 1.30 ± 0.02 eV
reaction energy: -0.62 ± 0.02 eV

reactant: C=C=C1CCCC/C1=C/C
product: C=C1C2=C(CCCC2)C1C
barrier: 1.73 ± 0.02 eV
reaction energy: -0.23 ± 0.02 eV

reactant: C=C=C1CCCC/C1=C/C
product: C=CC12CCCCC1=C2C
barrier: 2.30 ± 0.02 eV
reaction energy: 1.00 ± 0.02 eV

reactant: C=C=C1CCCC/C1=C/C
product: C=CC/C(=C/C)C(=C)C=C
barrier: 2.93 ± 0.02 eV
reaction energy: 0.41 ± 0.02 eV

reactant: C=C=C1CCCC/C1=C/C
product: C=C=C=C(C=C)CCCC
barrier: 4.18 ± 0.09 eV
reaction energy: 1.14 ± 0.02 eV

reactant: CCC(=O)CC(O)B(O)O
product: C=C(O)CC.O=CB(O)O
barrier: 1.68 ± 0.03 eV
reaction energy: 1.40 ± 0.03 eV

reactant: CCC(=O)CC(O)B(O)O
product: CC[C@@]1(O)C[C@@H](B(O)O)O1
barrier: 2.32 ± 0.03 eV
reaction energy: 0.67 ± 0.03 eV

reactant: CCC(=O)CC(O)B(O)O
product: CCC(=O)/C=C\B(O)O.O
barrier: 2.56 ± 0.03 eV
reaction energy: 0.42 ± 0.03 eV

reactant: CCC(=O)CC(O)B(O)O
product: C/C=C(/O)CC(O)B(O)O
barrier: 3.01 ± 0.03 eV
reaction energy: 0.61 ± 0.03 eV

reactant: CCC(=O)CC(O)B(O)O
product: CC(B(O)O)C(=O)CCO
barrier: 3.83 ± 0.03 eV
reaction energy: -0.04 ± 0.03 eV

reactant: CCC(=O)CC(O)B(O)O
product: CC.O=C1CC(B(O)O)O1
barrier: 4.14 ± 0.03 eV
reaction energy: 0.63 ± 0.03 eV

reactant: O=C1CONO1
product: N=O.O=C1CO1
barrier: 2.01 ± 0.02 eV
reaction energy: 1.26 ± 0.02 eV

reactant: O=C1CONO1
product: C=O.N=O.[C-]#[O+]
barrier: 2.10 ± 0.03 eV
reaction energy: 0.88 ± 0.02 eV

reactant: O=C1CONO1
product: CC(=O)ON=O
barrier: 2.29 ± 0.09 eV
reaction energy: -0.70 ± 0.02 eV

reactant: O=C1CONO1
product: N=O.O=CC=O
barrier: 3.06 ± 0.02 eV
reaction energy: 0.85 ± 0.02 eV

reactant: O=C1CONO1
product: OC1=CONO1
barrier: 3.67 ± 0.02 eV
reaction energy: 1.22 ± 0.02 eV

reactant: C/C=C1\NCS1.C=CC1C=C1
product: CC(CCC1C=C1)C1=NCS1
barrier: 1.13 ± 0.03 eV
reaction energy: -1.44 ± 0.03 eV

reactant: C=C[C@@]1(F)CC[C@@]1(F)[SiH3]
product: C/C=C(/F)CCC(F)=[SiH2]
barrier: 2.39 ± 0.03 eV
reaction energy: 0.64 ± 0.03 eV

reactant: CCN=C=C(C)C=C=N
product: C=C.CC(C#N)C=C=N
barrier: 1.68 ± 0.03 eV
reaction energy: -0.01 ± 0.03 eV

reactant: CCN=C=C(C)C=C=N
product: CCNC1=C(C)C1C#N
barrier: 1.95 ± 0.03 eV
reaction energy: -0.17 ± 0.03 eV

reactant: CCN=C=C(C)C=C=N
product: CCC(C)(C#N)C=C=N
barrier: 1.99 ± 0.09 eV
reaction energy: -1.21 ± 0.03 eV

reactant: CCN=C=C(C)C=C=N
product: CCC(=N)/C=C(/C)C#N
barrier: 1.99 ± 0.09 eV
reaction energy: -1.75 ± 0.03 eV

reactant: CCN=C=C(C)C=C=N
product: CCN=C=C(C)C1C=N1
barrier: 2.73 ± 0.03 eV
reaction energy: 0.80 ± 0.03 eV

reactant: CCN=C=C(C)C=C=N
product: CC/N=C/C(C)=C/C#N
barrier: 3.09 ± 0.03 eV
reaction energy: -1.53 ± 0.03 eV